Easiest reactions found, calculated (gas phase, no zero-point energy; products apart)

product, reaction energy, barrier (kcal/mol)

From C/C=C/C=C(/F)Br
C[C@@H]1C=C[C@]1(F)Br	7 ± 1	43 ± 1
From NC1=C=CSCC1
N=C1C=CSCC1	-37 ± 1	31 ± 1
C#CC(=C)N.C=S	32 ± 1	42 ± 1
C#CC(=N)CCS	3 ± 1	51 ± 1
C#CC(N)CC=S	11 ± 1	59 ± 1
C=C=C(N)CC=S	5 ± 1	69 ± 1
C=C/C(N)=C/C=S	-26 ± 1	74 ± 1
From C=C(S)C(=C)[C@@H]1C=C(Br)[C@H]1C
C=C1C(=S)C[C@@H]2[C@@H](Br)[C@@H](C)[C@H]12	-26 ± 1	40 ± 1
C=C1C(=S)C[C@@]2(Br)C[C@@H]1[C@@H]2C	-27 ± 1	41 ± 1
From C=C([SiH2]C)C(C)Cl
C=CC(=C)[SiH2]C.Cl	17 ± 1	51 ± 1
C=C=CC.C[SiH2]Cl	5 ± 1	54 ± 1
C[C@@H](Cl)[C@@H]1C[Si@H]1C	7 ± 1	73 ± 2